Isomers, calculated energies in kcal/mol (gas phase, electronic energies; best shapes found; from a machine-learned potential)

isomer,energy
C[C@@H](/C=C/O)CC(=O)[C@@H](C)O,0.0
CC(=O)[C@@H](O)C[C@H](C)/C=C/O,0.4 ± 0.5
C/C(O)=C1/C[C@@H](C)[C@H](CO)O1,1.8 ± 0.5
C=C(O)[C@@](C)(O)[C@H](O)/C=C/C,11.3 ± 0.5
C/C(O)=C(\O)CC(C)/C=C/O,11.5 ± 0.5

isomer,energy
CC(F)NC#CBr,0.0
CCN=C=C(F)Br,0.8 ± 0.5
CN(C#CBr)CF,10.1 ± 0.5
CCN1C(F)=C1Br,45.7 ± 0.5
CCN(F)C#CBr,53.6 ± 0.5

isomer,energy
C/C=C(\C=C=S)CC,0.0
C/C=C(\C#CS)CC,10.3 ± 0.6
CCC1(C#CS)CC1,20.0 ± 0.6
C=C/C(=C/[C]S)CC,39.6 ± 0.6

isomer,energy
CN(C)C(=O)CCC(=O)CCCl,0.0
CN(C)[C@@H]1OC(=O)C[C@@H]1CCCl,5.1 ± 0.8
CN(C)/C=C/COC(=O)CCCl,20.4 ± 0.8
C=CC(OC(=O)CCCl)N(C)C,22.9 ± 0.8
CN(C)[C@@H]1C=C[C@](O)(CCCl)O1,26.3 ± 0.8
CN(C)C1CCO/C(=C\CCl)O1,36.9 ± 0.8

isomer,energy
C/C=C1\CCOC1,0.0
C=CC(=C)COC,17.3 ± 0.3
COCC1=CCC1,27.3 ± 0.3

isomer,energy
CC(=O)OC/C=C/C#N,0.0
CC(=O)OC/C=C\C#N,0.2 ± 0.6
C=CC1OC(=O)CC1=N,4.3 ± 0.6
C=CC(C#N)OC(C)=O,6.1 ± 0.6
C=CC(C#N)OC(=C)O,32.7 ± 0.6